Calculated reactions, lowest barriers found (gas phase, electronic energies; products apart; closed-shell steps only)

CS[C@@]1(C=S)CO[C@H]1C

| product | barrier (kcal/mol) | reaction energy (kcal/mol) |
|---|---|---|
| C=C(C=S)SC.CC=O | 33 ± 1 | 1 ± 1 |
| C=S.CC1OC/C1=C\S | 41 ± 1 | 30 ± 1 |
| C=CC(C=S)(CO)SC | 65 ± 1 | -4 ± 1 |

O=C1CCC(F)(Cl)C1

| product | barrier (kcal/mol) | reaction energy (kcal/mol) |
|---|---|---|
| Cl.O=C1C=C(F)CC1 | 52 ± 1 | 14 ± 1 |
| Cl.O=C1CC=C(F)C1 | 57 ± 1 | 20 ± 1 |
| F.O=C1C=C(Cl)CC1 | 59 ± 1 | 9 ± 1 |
| C=C(Cl)CCC(=O)F | 64 ± 1 | 5 ± 1 |
| F.O=C1CC=C(Cl)C1 | 65 ± 1 | 15 ± 1 |
| OC1=CC(F)(Cl)CC1 | 75 ± 1 | 9 ± 1 |
| OC1=CCC(F)(Cl)C1 | 76 ± 1 | 11 ± 1 |

CC1(N=O)CCN=C1Br

| product | barrier (kcal/mol) | reaction energy (kcal/mol) |
|---|---|---|
| C/C(CC[N+]#CBr)=N/[O-] | 59 ± 2 | 52 ± 2 |
| CC1(N=O)CC=[NH+][C-]1Br | 75 ± 1 | 36 ± 1 |
| CC1=NOC(C)N=C1Br | 85 ± 1 | -14 ± 1 |